Calculated reactions, lowest barriers found (gas phase, electronic energies; reactants and products apart; ±3 kJ/mol)

{"reactant": "CBC.O=S(=O)(Cl)CB(O)O", "reactions_kj_mol": [{"product": "CB(C)O[SH](=O)(Cl)CB(O)O", "reaction_energy": -6, "barrier": 114, "type": "addition"}, {"product": "CB(C)CS(=O)(=O)Cl.OBO", "reaction_energy": 4, "barrier": 128}, {"product": "CB(C)C(B(O)O)S(=O)(=O)Cl.[H][H]", "reaction_energy": -9, "barrier": 148}, {"product": "C[BH-](Cl)[O+]=S(C)(=O)CB(O)O", "reaction_energy": -153, "barrier": 174}, {"product": "CB(C)O.O=S(Cl)CB(O)O", "reaction_energy": -180, "barrier": 220}]}